Calculated start, saddle point and product (gas phase, electronic energies; ±2 kJ/mol)

CSCC1=NC1(C)F → C=C1NC1(C)F.C=S

Reactant (Å):
C 1.5 1.6 -1.0
S 2.0 0.6 0.4
C 0.6 0.9 1.4
C -0.6 0.2 0.8
N -1.6 0.4 0.1
C -1.3 -1.0 0.4
C -1.0 -2.0 -0.6
F -2.1 -1.5 1.4
H 2.3 1.5 -1.8
H 0.6 1.3 -1.5
H 1.4 2.7 -0.8
H 0.3 1.9 1.5
H 0.8 0.5 2.4
H -0.5 -2.9 -0.2
H -1.9 -2.4 -1.1
H -0.3 -1.6 -1.4

Transition state (Å), 193 kJ/mol above it:
C 1.1 1.3 -1.2
S 1.9 0.8 0.1
C 0.5 0.8 1.8
C -0.5 0.3 1.1
N -1.2 0.6 0.0
C -1.1 -0.8 0.3
C -0.4 -1.8 -0.6
F -2.3 -1.4 0.7
H 1.0 0.6 -2.0
H -0.5 1.0 -0.7
H 0.9 2.4 -1.4
H 0.5 1.9 1.9
H 1.0 0.3 2.5
H -0.2 -2.7 -0.1
H -1.0 -2.0 -1.5
H 0.6 -1.3 -0.9

Product (Å), at 139 kJ/mol:
C 1.6 1.6 -1.8
S 2.3 1.1 -0.4
C 0.2 0.7 2.2
C -0.6 0.2 1.2
N -1.3 0.6 0.1
C -1.2 -0.8 0.4
C -0.4 -1.8 -0.4
F -2.4 -1.4 0.8
H 1.3 0.8 -2.5
H -0.8 0.9 -0.7
H 1.4 2.6 -2.0
H 0.4 1.8 2.2
H 0.6 0.0 2.9
H -0.2 -2.7 0.1
H -1.0 -2.0 -1.3
H 0.5 -1.3 -0.7

Bond lengths, start to saddle to product (Å; atoms in order): C1–H10 1.09, 1.62, 2.69; S2–C3 1.81, 2.17, 3.40; N5–H10 2.80, 1.13, 1.02


C#C/C(N)=C/O → C#CC(=N)CO

Reactant (Å):
N 0.0 0.8 -1.3
C -0.1 0.2 -0.1
C -0.3 1.0 1.1
C -0.5 1.7 2.0
C 0.0 -1.2 0.0
O 0.2 -1.9 -1.1
H 0.5 1.7 -1.2
H 0.4 0.3 -2.0
H -0.7 2.3 2.9
H -0.1 -1.7 0.9
H 0.4 -2.8 -0.9

Transition state (Å), 249 kJ/mol above it:
N -0.3 0.7 -1.3
C 0.1 0.1 -0.1
C -0.0 0.8 1.1
C -0.1 1.5 2.1
C 0.5 -1.2 -0.1
O 0.6 -1.9 -1.4
H -0.8 1.5 -1.3
H -0.2 0.0 -2.1
H -0.2 2.0 3.0
H 1.1 -1.6 0.7
H -0.4 -1.9 -0.4

Product (Å), at -5 kJ/mol:
N -0.1 0.9 -1.3
C -0.0 0.3 -0.2
C -0.3 0.8 1.1
C -0.5 1.3 2.2
C 0.3 -1.2 -0.2
O 0.6 -1.7 -1.5
H -0.4 1.8 -1.2
H 0.4 -0.9 -2.1
H -0.6 1.7 3.1
H 1.2 -1.3 0.4
H -0.5 -1.8 0.2

Bond lengths, start to saddle to product (Å; atoms in order): N1–H8 1.01, 1.01, 2.01; O6–H11 0.96, 1.38, 2.06; C5–H11 1.91, 1.18, 1.09; O6–H8 2.35, 2.20, 0.97